Calculated reactions, lowest barriers found (electronic energies, gas phase; relative to separate molecules; ±1 kcal/mol)

# C=CO.Fc1ccc(C2=CCC2)cc1
- C[C@H](O)[C@@]1(c2ccc(F)cc2)C=CC1: barrier 37.6 kcal/mol; ΔE -19.6 kcal/mol
- OCCC1(c2ccc(F)cc2)C=CC1: barrier 41.9 kcal/mol; ΔE -15.9 kcal/mol